Computed reactions, easiest found (gas phase, no zero-point energy; reactants and products apart; from a machine-learned potential)

Reactions of CC(NC=S)[SiH2]S

| product | barrier (kJ/mol) | reaction energy (kJ/mol) |
|---|---|---|
| C[C@@H]1N[C@@H](S)S[SiH2]1 | 114 ± 2 | 19 ± 2 |
| C[C@@H]1N[C@H](S)S[SiH2]1 | 119 ± 2 | 19 ± 2 |
| C[C@@H]1NCS[Si@H]1S | 166 ± 2 | -97 ± 2 |
| CC(/N=C/S)[SiH2]S | 166 ± 2 | 46 ± 2 |
| C=C[SiH2]S.N=CS | 238 ± 2 | 130 ± 2 |
| CC1NCSS[SiH2]1 | 268 ± 9 | -2 ± 2 |
| C/C=[SiH]/S.N=CS | 301 ± 2 | 210 ± 2 |

Reactions of CBCC(C)(O)CC

| product | barrier (kJ/mol) | reaction energy (kJ/mol) |
|---|---|---|
| CB/C=C(\C)CC.O | 220 ± 2 | 41 ± 2 |
| C.CBCC(=O)CC | 361 ± 2 | 23 ± 2 |

Reactions of C/C(=C\F)CS.C=CC1=CCN1

| product | barrier (kJ/mol) | reaction energy (kJ/mol) |
|---|---|---|
| C[C@@]1(CS)CC=C2NC[C@@H]2[C@H]1F | 103 ± 4 | -191 ± 4 |
| C[C@]1(CS)[C@@H]2CNC2=CC[C@@H]1F | 112 ± 4 | -196 ± 4 |
| C=C(CS)[C@@H](F)[C@H](C)C1=CCN1 | 163 ± 4 | -90 ± 4 |